Easiest reactions found, calculated (electronic energies, gas phase; products apart; closed-shell steps only; from a machine-learned potential, ±2 kJ/mol)

Reactions of CC(CN)N=C=NN

| product | barrier (kJ/mol) | reaction energy (kJ/mol) |
|---|---|---|
| CC1CNC(NN)=N1 | 210 | -108 |
| CC1CN/C(=N\N)N1 | 224 | -106 |
| C/C=N/C=N/N.C=N | 244 | 76 |
| C/C=N\C=N\N.C=N | 245 | 86 |
| CC(CN)/N=C/N=N | 271 | 7 |

* * *

Reactions of N/N=C1\CCCN1

| product | barrier (kJ/mol) | reaction energy (kJ/mol) |
|---|---|---|
| NNC1=NCCC1 | 210 | -5 |
| [NH-]NC1=[NH+]CCC1 | 282 | 114 |
| CCCN[C]N=N | 347 | 186 |